Calculated reaction path (gas phase, electronic energies; ±0.6 kcal/mol)

CC(N)(Br)C1=CC1=O → Br.CC(=N)C1=CC1=O (loss of hydrogen bromide)

Start (Å)
C -0.764 -0.848 -1.204
C 0.102 -0.576 0.012
N 1.461 -0.827 -0.267
Br -0.618 -1.763 1.506
C -0.081 0.813 0.495
C -0.616 1.589 1.449
C 0.061 2.240 0.370
O 0.450 3.220 -0.200
H -0.451 -0.182 -2.007
H -1.813 -0.682 -0.975
H -0.633 -1.881 -1.520
H 2.067 -0.659 0.524
H 1.607 -1.764 -0.615
H -1.171 1.569 2.375

Saddle point (Å), 23.6 kcal/mol above the start
C -0.760 -0.808 -1.271
C 0.252 -0.296 -0.321
N 1.282 -0.992 0.013
Br -0.629 -2.527 1.640
C 0.102 1.040 0.216
C -0.442 1.699 1.253
C 0.194 2.499 0.271
O 0.566 3.522 -0.213
H -0.705 -0.214 -2.187
H -1.745 -0.687 -0.830
H -0.595 -1.860 -1.479
H 1.895 -0.664 0.746
H 1.188 -2.008 -0.059
H -1.003 1.544 2.162

Product (Å), 11.0 kcal/mol from the start
C -0.722 -0.618 -1.211
C -0.022 -0.197 0.038
N 0.517 -1.046 0.825
Br 0.535 -4.237 0.000
C 0.052 1.248 0.297
C 0.022 2.202 1.251
C 0.186 2.622 -0.106
O 0.326 3.467 -0.944
H -0.232 -0.165 -2.073
H -1.750 -0.256 -1.199
H -0.712 -1.699 -1.307
H 0.959 -0.599 1.625
H 0.558 -2.853 0.440
H -0.113 2.382 2.307

Bond lengths, start to saddle to product (Å; atoms in order): C2-Br4 2.04, 3.10, 4.08; N3-H13 1.01, 1.02, 1.85; Br4-H13 3.07, 2.54, 1.45